Easiest reactions found, calculated (gas phase, no zero-point energy; reactants and products apart; machine-learned potential, ±0.6 kcal/mol)

reaction, barrier, reaction energy (kcal/mol)
C=CC/C(CO)=N\C>>C=N[C@]1(CO)C[C@@H]1C  42  9
C=CC/C(CO)=N\C>>C/N=C1/COC(C)C1  58  -11
C=CC/C(CO)=N\C>>C=CC/C(=C\O)NC  67  5
C=CC/C(CO)=N\C>>C/N=C1\CCCOC1  71  -8
C=CC/C(CO)=N\C>>C=CC/C=N\C.C=O  104  26
O=C1N[C@H]2O[C@H](F)[C@@H]12>>N=COC(F)C=C=O  48  3
O=C1N[C@H]2O[C@H](F)[C@@H]12>>O=C1N=C[C@H]1[C@H](O)F  62  3
O=C1N[C@H]2O[C@H](F)[C@@H]12>>O=C=N[C@@H]1C[C@@H](F)O1  104  -10
C#CCCO.CBC>>CB(C)/C=C/CCO  4  -49
C#CCCO.CBC>>CB/C(=C\C)CCO  21  -36
C#CCCO.CBC>>C#CCC(O)B(C)C.[H][H]  32  4
C#CCCO.CBC>>C.C#CC(BC)CO  39  -2
C#CCCO.CBC>>CB/C=C(/C)CCO  41  -40